N#C/C=C/CF with 10 partners: lowest computed barriers found (electronic energies, gas phase; relative to separate molecules; closed-shell steps only; ±0.6 kcal/mol)

isoprene: CC1=CC[C@@H](CF)[C@H](C#N)C1, barrier 20.6 kcal/mol, ΔE -45.5 kcal/mol
formaldehyde oxide: FC/C=C/C1=NCOO1, barrier -3.9 kcal/mol, ΔE -56.8 kcal/mol
furan: N#C[C@@H]1[C@@H](CF)[C@@H]2C=C[C@H]1O2, barrier 19.9 kcal/mol, ΔE -13.6 kcal/mol
hydrazine: N=C=CC(CF)NN, barrier 40.3 kcal/mol, ΔE 4.6 kcal/mol
hydrogen fluoride: N=C(F)/C=C/CF, barrier 45.4 kcal/mol, ΔE -5.2 kcal/mol
hydrogen chloride: N=C(Cl)/C=C/CF, barrier 37.8 kcal/mol, ΔE -4.7 kcal/mol
methylamine: CNC(C=C=N)CF, barrier 41.8 kcal/mol, ΔE 5.9 kcal/mol
ethanol: CCOC(CF)CC#N, barrier 45.8 kcal/mol, ΔE -17.3 kcal/mol
phosphaethene: FCC1C=C=NCP1, barrier 21.2 kcal/mol, ΔE 5.0 kcal/mol
ozone: N#C[C@@H]1OOO[C@H]1CF, barrier 6.9 kcal/mol, ΔE -48.0 kcal/mol